[1,3] hydrogen shift, calculated barrier (electronic energies, gas phase; closed-shell steps only)

(barrier; eV)
- CCCOC(C)=S → C=C(S)OCCC: 2.79 ± 0.02
- O=[N+]([O-])COC(=S)CC(F)(F)F → [O-]/[N+](O)=C\OC(=S)CC(F)(F)F: 2.83 ± 0.04
- CC/C(O)=C(\C)C(N)SNC → CCC(=O)[C@H](C)[C@@H](N)SNC: 2.93 ± 0.03
- CC1(C)NC(C=S)=CC1O → CC1(C)[NH+]=C(C=S)CC1[O-]: 2.49 ± 0.09
- COCOC(=S)CNC(C)=O → C=C(O)NCC(=S)OCOC: 3.45 ± 0.03
- CC(=S)OCCCO → C=C(S)OCCCO: 2.76 ± 0.02
- CC(=O)C[Si](N)(Cl)CO → C=C(O)C[Si](N)(Cl)CO: 3.03 ± 0.03
- COC(=S)CNC(C)=O → COC(=S)C/N=C(\C)O: 2.09 ± 0.03
- CC(=O)CCOC(=S)C[SiH3] → C/C(O)=C/COC(=S)C[SiH3]: 2.96 ± 0.03
- CCOC(=S)CCC(C)=O → CCOC(=S)C/C=C(/C)O: 3.22 ± 0.03
- CO/C=C(/N)SC → CO/[C-]=C(/[NH3+])SC: 2.68 ± 0.02
- C#CCOC(=S)CC(C)=O → C#CCOC(=S)CC(=C)O: 3.02 ± 0.03
- CC(=S)OCC(=O)O → C=C(S)OCC(=O)O: 2.90 ± 0.02
- CC(C)(F)O/N=C(/N)NS → CC(C)(F)O/N=C(/[NH-])[NH2+]S: 2.15 ± 0.03
- C=CN(C)/C(O)=C/CBr → C=C[NH+](C)/C([O-])=C/CBr: 1.79 ± 0.03
- CC(=O)CC(=S)OCC#N → CC(=O)CC([S-])/[O+]=C\C#N: 3.37 ± 0.03
- NC#CCC(N)S → NC#CCC([NH3+])[S-]: 1.44 ± 0.02
- CCOC(=S)CCC(C)=O → CCO/C(S)=C\CC(C)=O: 2.73 ± 0.03
- CC(C)(F)O/N=C(/N)NS → CC(C)(F)O/N=C(/[NH3+])[N-]S: 2.11 ± 0.03
- C#CCCC(=S)OCCC → C#CC/C=C(\S)OCCC: 2.97 ± 0.03
- CC(=O)NCOC(=S)CCF → CC(=O)NCO/C(S)=C/CF: 2.72 ± 0.03
- CNC/C(C)=C(/O)Br → CNCC(C)C(=O)Br: 2.79 ± 0.02
- OCCOC(=S)COC(F)(F)F → OCCO/C(S)=C\OC(F)(F)F: 2.80 ± 0.04
- CC#CCC(=S)OCOC(F)(F)F → CC#C/C=C(\S)OCOC(F)(F)F: 2.84 ± 0.04
- C=C(C)COC(=S)CC=O → C=C(C)CO/C(S)=C/C=O: 2.36 ± 0.03